Calculated barriers (gas phase, no zero-point energy; machine-learned potential, ±0.5 kcal/mol)

C=CC(CO)N=N

| product | barrier (kcal/mol) |
|---|---|
| C/C=C/CO.N#N | 15.1 |
| N#N.OCC1CC1 | 39.9 |
| C=C/C=N\N.C=O | 45.8 |
| C/C=C\N=N.C=O | 49.1 |
| OC[C@H]1[C@@H]2CNN12 | 68.3 |
| C[C@H]1OC[C@H]1N=N | 74.5 |